Lowest calculated barriers found (gas phase, no zero-point energy; relative to separate molecules; products apart, ions in contact; closed-shell steps only; from a machine-learned potential)

reaction, barrier, reaction energy (kcal/mol)
C=CC(N)(F)CCN -> C=CC(=N)CCN.F | 41.6 ± 0.6 | +11.0 ± 0.6
C=CC(N)(F)CCN -> C=C/C(N)=C\CN.F | 42.7 ± 0.6 | +15.5 ± 0.6
C=CC(N)(F)CCN -> NCC/C(N)=C\CF | 48.0 ± 0.6 | +2.3 ± 0.6
C=CC(N)(F)CCN -> C=C=C(N)CCN.F | 49.6 ± 0.6 | +29.9 ± 0.6
C=CC(N)(F)CCN -> C[C@H]1NCC[C@]1(N)F | 54.0 ± 0.6 | -14.7 ± 0.6
C=CC(N)(F)CCN -> C[C@H]1N[C@@]1(F)CCN | 82.8 ± 0.6 | +12.6 ± 0.6
C=CC(N)(F)CCN -> C=C.N=C(F)CCN | 105.1 ± 0.6 | +18.3 ± 0.6
C=CC(N)(F)CCN -> C=CC(C)(N)F.C=N | 109.1 ± 0.6 | +20.4 ± 0.6
C(=[O+]\c1ccccc1)/C1CC1 -> C=CC/C=[O+]/c1ccccc1 | 34.2 ± 0.5 | +4.3 ± 0.4
C(=[O+]\c1ccccc1)/C1CC1 -> [O+]#CC1CC1.c1ccccc1 | 70.9 ± 0.5 | +4.4 ± 0.5
CB(C)N=C=N.CCCN=C=N -> CCCN=C=NC(=N)NB(C)C | 37.5 ± 0.9 | -22.1 ± 0.9
CN(S)[SiH](C)C -> C.C/[SiH]=[N+](\C)[S-] | 57.1 ± 0.4 | +47.3 ± 0.4
CN(S)[SiH](C)C -> CN[Si](C)(C)S | 66.9 ± 0.4 | -38.4 ± 0.4
CN(S)[SiH](C)C -> C[NH+]([S-])[SiH](C)C | 67.9 ± 0.4 | +10.7 ± 0.4
CN(S)[SiH](C)C -> C[Si]1(C)CN1S.[H][H] | 90.4 ± 0.5 | +48.1 ± 0.4